Addition: 10 computed examples (electronic energies, gas phase; relative to separate molecules; closed-shell steps only; machine-learned potential, ±4 kJ/mol)

reaction energy, barrier in kJ/mol
C1CC12OP2.C=CSCCC>>CCCSC(C)P1OC12CC2  -135  99
C=CCP(C)Br.N/C(S)=C/CF>>CP(Br)CCCC(CF)C(=N)S  -116  117
CCC#CNC.Cc1c[nH]sc1=O>>CCC(=C=NC)C1(O)SNC=C1C  -46  124
CC(=O)C(O)P.COC=C=O>>CO[C@@H](C=O)P[C@@H](O)C(C)=O  -151  126
FC1C=NCC1.N#CC(N)C#N>>N#C[C@@H](N)/C=N/[C@@H]1N=CC[C@@H]1F  -49  167
C=CC(=O)SO.NC(=O)C1C=N1>>C[C@@H](OC(=N)[C@H]1C=N1)C(=O)SO  -19  186
N#CCCF.NCCOCS>>N=C(CCF)SCOCCN  -35  201
C=C1CN1C#N.CC[C@@H]1N[C@@H]1F>>C=C1CN1C(=N)N1[C@H](F)[C@@H]1CC  -78  205
C=C=C1BNC1.C[C@@H]1N[C@@H](N)P1>>C=C([C@@H]1BNC1)P1[C@H](C)N[C@H]1N  -155  257
CN(P)CCO.O=C1CC=CN1>>CN(P)[C@@H](CO)[C@@]1(O)CC=CN1  6  327